Lowest calculated barriers found (electronic energies, gas phase; relative to separate molecules; products apart, ions in contact; closed-shell steps only; machine-learned potential)

CS(=O)(=O)C/C=C(/N)[O-]
* C=S(=O)(O)C/C=C(/N)[O-], activation energy 65.4 ± 0.6 kcal/mol   reaction energy 52.3 ± 0.6 kcal/mol  ([1,3] hydrogen shift)
* CS(=O)(=O)CC#C[O-].N, activation energy 84.3 ± 0.7 kcal/mol   reaction energy 40.3 ± 0.6 kcal/mol  (loss of ammonia)
* CS(=O)(=O)C/C([O-])=C/N, activation energy 101.7 ± 0.6 kcal/mol   reaction energy 24.8 ± 0.6 kcal/mol

---

CO[C@@]12C[C@]1(N=O)[C@@H]2O
* CO[C]C/C(=C\O)N=O, activation energy 28.7 ± 0.6 kcal/mol   reaction energy 4.4 ± 0.6 kcal/mol
* CO/C(=C/O)CC#[N+][O-], activation energy 28.8 ± 0.7 kcal/mol   reaction energy -28.4 ± 0.6 kcal/mol
* COC1(O)C=C(N=O)C1, activation energy 39.8 ± 0.7 kcal/mol   reaction energy -22.9 ± 2.1 kcal/mol

---

O=C1[SiH2]COC2=C1[SiH2]2
* C1OC2=C([SiH2]1)[SiH2]2.[C-]#[O+], activation energy 43.3 ± 0.6 kcal/mol   reaction energy -0.4 ± 0.6 kcal/mol  (loss of carbon monoxide)
* C1=[O+]C[SiH2]C2=C1[SiH-]O2, activation energy 44.7 ± 0.6 kcal/mol   reaction energy -4.1 ± 0.6 kcal/mol
* C=[SiH2].O=C=C1[SiH2]C1=O, activation energy 54.0 ± 0.6 kcal/mol   reaction energy 38.2 ± 0.6 kcal/mol  (retro-[4+2] cycloaddition)
* OC1=C2[SiH]=C2OC[SiH2]1, activation energy 57.9 ± 0.6 kcal/mol   reaction energy 24.0 ± 0.6 kcal/mol  ([1,5] hydrogen shift)
* O=C1[Si@@H]2CO[C@@H]3[SiH2][C@@]132, activation energy 61.6 ± 0.6 kcal/mol   reaction energy 33.0 ± 0.6 kcal/mol
* OC1=[SiH]COC2=C1[SiH2]2, activation energy 62.5 ± 0.6 kcal/mol   reaction energy 28.6 ± 0.6 kcal/mol  ([1,3] hydrogen shift)
* C[Si@@H]1C(=O)[C@@]12[SiH2]C2=O, activation energy 63.2 ± 0.6 kcal/mol   reaction energy 9.3 ± 0.6 kcal/mol

---

C=C1CC(C)(N)C1
* C=C(C)CC(C)=N, activation energy 39.9 ± 0.5 kcal/mol   reaction energy -12.5 ± 0.5 kcal/mol
* C=C1CC(=C)C1.N, activation energy 76.2 ± 0.5 kcal/mol   reaction energy 20.9 ± 0.5 kcal/mol  (loss of ammonia)

---

CN(C(=O)Cl)C1(NO)CO1
* C/N=C(\Cl)OCC(=O)NO, activation energy 37.4 ± 0.7 kcal/mol   reaction energy -12.9 ± 0.7 kcal/mol
* CN(C(=O)Cl)/C(CO)=N\O, activation energy 38.9 ± 0.7 kcal/mol   reaction energy -19.3 ± 0.7 kcal/mol
* C/N=C(\COC(=O)Cl)NO, activation energy 46.5 ± 0.7 kcal/mol   reaction energy -11.4 ± 0.7 kcal/mol
* CO/C(=N/O)N(C)C(=O)Cl, activation energy 61.9 ± 2.1 kcal/mol   reaction energy -15.1 ± 0.7 kcal/mol

---

C#COC(Cl)(Cl)NC
* C=C=O.CN=C(Cl)Cl, activation energy 16.6 ± 0.6 kcal/mol   reaction energy -24.4 ± 0.6 kcal/mol  (loss of ketene)
* C#CO/C(Cl)=N/C.Cl, activation energy 25.8 ± 0.6 kcal/mol   reaction energy 7.2 ± 0.6 kcal/mol  (loss of hydrogen chloride)
* C#CO/C(Cl)=N\C.Cl, activation energy 26.9 ± 0.6 kcal/mol   reaction energy 10.6 ± 0.6 kcal/mol  (loss of hydrogen chloride)

---

BrOC1C=NC1.C=C1COC1S
* C[C@@]1([C@@H]2N=C[C@@H]2OBr)CO[C@H]1S, activation energy 27.6 ± 0.9 kcal/mol   reaction energy -30.8 ± 0.8 kcal/mol  (addition)
* S[C@@H]1OC[C@@H]1C[C@H]1N=C[C@@H]1OBr, activation energy 34.4 ± 0.8 kcal/mol   reaction energy -28.0 ± 0.8 kcal/mol  (addition)

---

OC1=CCOC=C1Cl
* C=C/C(O)=C(/Cl)C=O, activation energy 17.7 ± 0.6 kcal/mol   reaction energy -4.5 ± 0.6 kcal/mol  (ring opening)
* OC1=C(Cl)COC=C1, activation energy 47.6 ± 0.6 kcal/mol   reaction energy -4.1 ± 0.6 kcal/mol  ([1,5] hydrogen shift)
* O=C1CCOC=C1Cl, activation energy 54.4 ± 0.6 kcal/mol   reaction energy -13.3 ± 0.6 kcal/mol  ([1,3] hydrogen shift)
* OC1=C(Cl)[C@@H]2O[C@@H]2C1, activation energy 76.5 ± 0.6 kcal/mol   reaction energy 5.5 ± 0.6 kcal/mol